Isomers by computed energy, kcal/mol (electronic energies, gas phase; best shapes found; ±0.7 kcal/mol)

C[C@](Cl)(CF)C[C@@H](O)SBr < C[C@@](CF)(CCl)[C@@H](O)SBr < C[C@@](CF)(CCl)[C@H](Br)SO
0, 3, 17